Calculated relative energies of isomers, kJ/mol (gas phase, no zero-point energy; best shapes found)

CCC(=O)C1=NOCSCS1 < CCC(=O)C1(N=O)CSCS1 < C/C=C(\O)C1=NOCSCS1 < CCC(=O)[C@]12NO[C@H]1SCS2
0, 18 ± 3, 19 ± 3, 25 ± 3

CC1(CO)C=CSC1=O < COc1sccc1CO < CO[C@H]1SC=C[C@@]12CO2 < C=C=C(CO)C(=S)OC < COC12OCC1=CCS2
0, 74 ± 3, 186 ± 3, 188 ± 3, 223 ± 3

N#CC(=N)C(=N)O < N=C1C=NNC1=O < NC1=C=NNC1=O
0, 36 ± 9, 264 ± 9

C=C=C1CC(O)NS1 < C=C=C(CC=O)SN < C=C=C(/C=C/O)SN < CC1=C(CC=O)S1=N
0, 26 ± 2, 56 ± 2, 149 ± 2

C=C(C)C(C)N=C=S < C=C(C)C(C)SC#N < C[C@H]1C[C@@]1(C)N=C=S < C=CC/C(C)=N\C=S
0, 16 ± 2, 25 ± 2, 73 ± 2

[O-]CC(Br)C(F)F < OC[C-](Br)C(F)F < OCC(Br)[C-](F)F < O[CH-]C(Br)C(F)F
0, 43 ± 2, 87 ± 2, 151 ± 2